Lowest calculated barriers found (gas phase, no zero-point energy; products apart; closed-shell steps only; ±0.7 kcal/mol)

product, barrier, reaction energy (kcal/mol)

Clc1ccc(-c2ccccc2)[nH]1
ClC1=NC(c2ccccc2)C=C1	48.8	15.3  ([1,5] hydrogen shift)
ClC1=N/C(=C2/C=CC=CC2)C=C1	61.0	32.6  (hydrogen shift)
C=C([C@H](C)CC)[C@@H](C)NC
C/C=C(/C)C(C)NC.C=C	59.5	24.9  (loss of ethylene)
CC[C@@H](C)[C@]1(C)[C@@H](C)N1C	70.3	9.5
CC[C@@H](C)[C@H]1C[C@]1(C)NC	70.5	5.2
S=C1NOCON1
SC1=NOCON1	34.8	7.3  ([1,3] hydrogen shift)